Calculated reactions (gas phase, electronic energies; relative to separate molecules; closed-shell steps only; from a machine-learned potential)

reaction, barrier (kcal/mol)
CC1=C2NC(NNS2)S1 >> C/C([S-])=C1/NC=[NH+]NS1  10 ± 1
CP(N)C#CN.FC1C=N1 >> CP(N)C(=C=N)[C@H]1N[C@H]1F  15 ± 1
CP(N)C#CN.FC1C=N1 >> CP(C#CN)N[C@H]1N[C@@H]1F  33 ± 1
CO/C(=C(\C)O)P(C)CP >> C.CO/C(=P/CP)C(C)=O  57 ± 1
CO/C(=C(\C)O)P(C)CP >> CO/C(=P/C)C(C)=O.CP  58 ± 1
CO/C(=C(\C)O)P(C)CP >> CP(CP)C(=O)C(C)(C)O  74 ± 2
CO/C(=C(\C)O)P(C)CP >> CO[C@H]1P(C)CP[C@@]1(C)O  79 ± 1
CO/C(=C(\C)O)P(C)CP >> CO/C(=C(\C)OP)P(C)C  81 ± 1
CO/C(=C(\C)O)P(C)CP >> C.COC(=C=O)P(C)CP  92 ± 1
CCN1CNOC1SC >> C=[NH+][O-].CC/N=C/SC  38 ± 1
CCN1CNOC1SC >> C=NOC(NCC)SC  63 ± 1
CCN1CNOC1SC >> CC[N+]1=C(SC)O[N-]C1.[H][H]  75 ± 1